Lowest calculated barriers found (gas phase, electronic energies; reactants and products apart; machine-learned potential, ±0.9 kcal/mol)

Reactions of COC(=O)OCCC#N.FB(F)F

| product | reaction energy (kcal/mol) | barrier (kcal/mol) |
|---|---|---|
| COC(=O)OB(F)F.N#CCCF | 14.5 | 54.8 |

* * *

Reactions of COC(=O)OCc1cccs1.FB(F)F

| product | reaction energy (kcal/mol) | barrier (kcal/mol) |
|---|---|---|
| COB(F)F.O=C(F)OCc1cccs1 | 21.4 | 38.3 |

* * *

Reactions of COCOC(=O)OC.FB(F)F

| product | reaction energy (kcal/mol) | barrier (kcal/mol) |
|---|---|---|
| COC(=O)F.COCOB(F)F | 10.1 | 38.2 |
| COC1([OH+][B-](F)(F)F)COCO1 | 4.7 | 74.3 |

* * *

Reactions of COC(=O)OCC(F)F.FB(F)F

| product | reaction energy (kcal/mol) | barrier (kcal/mol) |
|---|---|---|
| COC(F)(OCC(F)F)OB(F)F | 13.5 | 23.3 |
| CF.O=C(OCC(F)F)OB(F)F | 16.1 | 56.2 |
| COC(=O)OB(F)F.FCC(F)F | 14.8 | 59.4 |